Computed reactant, transition state and product (electronic energies, gas phase; from a machine-learned potential, ±0.5 kcal/mol)

C/N=C1/OC1=C=O → CN=C=C1OC1=O ([1,3] shift of a group)

Reactant (Å):
C -1.7 0.0 0.1
N -0.8 -1.1 0.2
C 0.4 -0.9 0.2
O 1.6 -1.5 0.2
C 1.6 -0.1 0.3
C 2.3 0.8 -0.5
O 3.0 1.6 -0.9
H -2.3 -0.0 -0.8
H -2.4 0.0 1.0
H -1.2 1.0 0.1

Transition state (Å), 29.1 kcal/mol above it:
C -1.9 -0.4 0.3
N -0.8 0.4 -0.2
C 0.4 0.3 0.1
O 1.6 1.3 -0.6
C 1.6 0.1 0.8
C 2.4 0.1 -0.4
O 3.4 -0.2 -1.0
H -2.6 0.3 0.7
H -1.6 -1.1 1.0
H -2.4 -0.8 -0.6

Product (Å), at -9.2 kcal/mol:
C -2.0 -0.4 0.6
N -1.2 -0.0 -0.6
C 0.0 0.2 -0.5
O 2.2 1.5 -0.3
C 1.3 0.4 -0.5
C 2.7 0.3 -0.6
O 3.7 -0.3 -0.8
H -2.8 0.3 0.7
H -1.4 -0.5 1.5
H -2.4 -1.4 0.4

Bond lengths, start to saddle to product (Å; atoms in order): C3-O4 1.36, 1.70, 2.59; O4-C6 2.53, 1.42, 1.37